Computed reactions, easiest found (electronic energies, gas phase; products apart, ions in contact)

product, barrier, reaction energy (kcal/mol)

C/C=[O+]/C
C=[O+]CC	51.3 ± 0.2	11.7 ± 0.2  ([1,3] hydrogen shift)
C=C[OH+]C	71.3 ± 0.3	22.6 ± 0.2  ([1,3] hydrogen shift)
C.CC#[O+]	73.4 ± 0.2	3.2 ± 0.2  (loss of methane)
C.C1=[O+]C1	74.8 ± 0.2	58.3 ± 0.2  (loss of methane)

---

COC(=N)CCC(=O)O
COC1(N)CCC(=O)O1	38.7 ± 0.6	-0.3 ± 0.6
COC1=CCC(O)(O)N1	58.8 ± 0.6	21.5 ± 0.6
CO.N=C1CCC(=O)O1	61.0 ± 0.6	15.8 ± 0.6  (loss of methanol)
CO.N#CCCC(=O)O	64.1 ± 0.6	13.0 ± 0.6  (loss of methanol)
CCC(=N)OC.O=C=O	79.5 ± 0.6	-5.5 ± 0.6  (loss of carbon dioxide)
COC(=N)CC=C=O.O	79.9 ± 0.6	39.3 ± 0.6  (loss of water)
C=C.COC#N.O=CO	100.3 ± 0.7	60.3 ± 0.6
CCC(=O)O.COC#N	104.1 ± 0.6	27.5 ± 0.6

---

C/N=N/C1CCO1
CN/N=C\CC=O	54.5 ± 2.1	-18.8 ± 0.5
CN1CCOC=N1	56.2 ± 2.1	-24.3 ± 0.5  ([1,3] shift of a group)
C=C/N=N/C.C=O	57.1 ± 2.1	10.3 ± 0.5  (retro-[2+2] cycloaddition)
C/N=N/C=O.C=C	64.3 ± 0.5	7.7 ± 0.5  (retro-[2+2] cycloaddition)
CN/N=C1\CCO1	64.8 ± 0.5	-5.4 ± 0.5  ([1,3] hydrogen shift)